Loss of formic acid, calculated (gas phase, no zero-point energy; products apart; ±0.5 kcal/mol)

(barrier, reaction energy; kcal/mol)
- N#Cc1ccc(CCOC=O)cc1 → C=Cc1ccc(C#N)cc1.O=CO: 54, 14
- O=COCCc1ccco1 → C=Cc1ccco1.O=CO: 53, 13
- O=COCCCCl → C=CCCl.O=CO: 54, 17
- CC(C)CCOC=O → C=CC(C)C.O=CO: 54, 16
- CSCCOC=O → C=CSC.O=CO: 53, 14
- CCCOC=O → C=CC.O=CO: 55, 16